Isomers by computed energy, kcal/mol (electronic energies, gas phase; best shapes found; from a machine-learned potential)

CN(C)CSSC[N+](=O)[O-] < CN(C)CSSCON=O < CN(C)CS(=O)SCN=O < C[N+](C)([O-])CSSCN=O
0.0, 2.5 ± 0.7, 11.5 ± 0.7, 41.0 ± 0.7

COC[SiH](C)O[SiH3] < CO[SiH](C)CO[SiH3] < COC(O[SiH3])[SiH2]C
0.0, 9.4 ± 0.5, 44.9 ± 0.5

CCC(=O)SSCc1ccco1 < CC(=O)CSSCc1ccco1 < C=C(O)CSSCc1ccco1 < CC(=O)CSSCC=C=CC=O
0.0, 6.0 ± 0.8, 17.5 ± 0.8, 36.1 ± 0.9

C=CCCSSCC(C)=O < CC(=O)CSSCC1CC1 < C/C(O)=C\SSCC1CC1
0.0, 5.2 ± 0.7, 13.5 ± 0.7

FCSSCc1ccc(Cl)cc1 < FCSSC=C1C=CC(Cl)C=C1 < F[C@@H]1SSCC2=C[C@@H]1C(Cl)=CC2
0.0, 26.6 ± 0.8, 35.0 ± 0.8

NC1=CC(Cl)(Cl)C2(COC2)C1 < CC1(C(Cl)(Cl)C=C=N)COC1 < NC#CC(Cl)(Cl)C1(CO)CC1 < CC1(C(Cl)(Cl)C#CN)COC1
0.0, 27.0 ± 0.8, 38.0 ± 0.8, 40.5 ± 0.8

CO/C(C(=N)O)=C(/F)C(C)=S < CO/N=C(O)/C=C(/F)C(C)=S < CONC(=O)/C=C(/F)C(C)=S < CONC(O)=C=C(F)C(C)=S
0.0, 25.6 ± 0.8, 26.3 ± 0.8, 57.8 ± 0.8

NCC1=CC(=O)N=C1 < O=C1CC2(C=N1)CN2 < C=[NH+]C1=CN=C([O-])C1 < O=C1C[C@@]23CN2[C@H]3N1 < OC1=CC2(C=N1)CN2 < N=CC1(C=C=O)CN1 < C=C(O)/N=C\C1=NC1 < NCC1=C=NC(=O)C1
0.0, 7.6 ± 0.6, 15.3 ± 0.6, 17.9 ± 0.6, 19.0 ± 0.6, 29.8 ± 0.6, 47.9 ± 0.6, 57.8 ± 2.1

CC1CSC=C(F)N1C < C/C=C/SC/C(F)=N/C < C=CCS/C=C(/F)NC < C=C(C)N(C)C(F)C=S
0.0, 6.0 ± 0.6, 16.3 ± 0.7, 20.0 ± 0.6

CC1=CSSCC(C)O1 < C=CCSSCC(C)=O < C=CCSS/C=C(\C)O < C=CCSSCC(=C)O
0.0, 1.3 ± 0.6, 10.1 ± 0.6, 13.9 ± 0.6